Computed reactions, easiest found (electronic energies, gas phase; reactants and products apart; ±3 kJ/mol)

reactant: O=C/C=C1/CN1.O=C1CONO1
product: O=C[C@H](C1=NC1)[C@@]1(O)CONO1
barrier: 130 kJ/mol
reaction energy: -32 kJ/mol

reactant: O=C/C=C1/CN1.O=C1CONO1
product: O=C[C@H](O[C@H]1CONO1)C1=NC1
barrier: 264 kJ/mol
reaction energy: 29 kJ/mol

* * *

reactant: CN1CCO[C@](C)(Cl)[C@H]1O
product: CC1=C(O)N(C)CCO1.Cl
barrier: 160 kJ/mol
reaction energy: 80 kJ/mol

reactant: CN1CCO[C@](C)(Cl)[C@H]1O
product: CNCCOC(C)(Cl)C=O
barrier: 163 kJ/mol
reaction energy: 67 kJ/mol

reactant: CN1CCO[C@](C)(Cl)[C@H]1O
product: C[NH+]1[CH-]COC(C)(Cl)C1O
barrier: 331 kJ/mol
reaction energy: 213 kJ/mol

reactant: CN1CCO[C@](C)(Cl)[C@H]1O
product: C[NH+]1C[CH-]OC(C)(Cl)C1O
barrier: 336 kJ/mol
reaction energy: 295 kJ/mol

reactant: CN1CCO[C@](C)(Cl)[C@H]1O
product: C=C(Cl)C(O)N(C)CCO
barrier: 350 kJ/mol
reaction energy: 84 kJ/mol

reactant: CN1CCO[C@](C)(Cl)[C@H]1O
product: C=CN(C)[C@H](O)[C@](C)(O)Cl
barrier: 363 kJ/mol
reaction energy: 33 kJ/mol

* * *

reactant: C=C=C(Br)C(=C)CC(C)BC
product: C=C[C@]1(Br)B(C)[C@H](C)CC1=C
barrier: 34 kJ/mol
reaction energy: -156 kJ/mol

reactant: C=C=C(Br)C(=C)CC(C)BC
product: C=C1CC(CC(C)BC)=C1Br
barrier: 143 kJ/mol
reaction energy: -32 kJ/mol

reactant: C=C=C(Br)C(=C)CC(C)BC
product: C=C/C(Br)=C1\CB(C)C(C)C1
barrier: 158 kJ/mol
reaction energy: -170 kJ/mol

reactant: C=C=C(Br)C(=C)CC(C)BC
product: C#C/C(Br)=C(/C)CC(C)BC
barrier: 325 kJ/mol
reaction energy: 3 kJ/mol